Loss of acetone, calculated (gas phase, no zero-point energy; products apart; closed-shell steps only)

(barrier, reaction energy; eV)
CC(=O)CC(O)C#N → CC(C)=O.N#CC=O: 4.27 ± 0.03, 0.98 ± 0.02
CC(=O)CC(O)(Br)C#N → CC(C)=O.N#CC(=O)Br: 4.23 ± 0.03, 0.75 ± 0.03
CC(C)(O)OCBr → CC(C)=O.OCBr: 2.04 ± 0.02, 0.45 ± 0.02
CCOC(C)(C)C(C)=C=O → CC(C)=O.CCC(C)=C=O: 3.50 ± 0.02, 0.12 ± 0.02
CC(C)(O)C#N → CC(C)=O.[C-]#[NH+]: 2.54 ± 0.02, 1.24 ± 0.02
CPCC(C)(C)O → CC(C)=O.CPC: 3.73 ± 0.02, 0.43 ± 0.02
CC(=O)CC(O)(C#N)CC(=O)O → CC(C)=O.N#CC(=O)CC(=O)O: 4.35 ± 0.04, 0.91 ± 0.04
C/N=C1\OCC(C)O1 → CC(C)=O.CN=C=O: 3.51 ± 0.03, -0.20 ± 0.02
C=C(CCOCS)C(C)(C)O → C=CCCOCS.CC(C)=O: 3.90 ± 0.03, 0.44 ± 0.03
CCC1=NOC1(C)C → CC(C)=O.CC=C=N: 3.03 ± 0.03, -0.55 ± 0.02